Ring closure (ring of 5), calculated reaction energy (gas phase, electronic energies; closed-shell steps only; from a machine-learned potential)

(reaction energy; kcal/mol)
C#CP(C#C[SiH3])CC=C | C=CCP1=C=CC([SiH3])=C=1 | 44.4 ± 0.6
CC1=NC(C(=S)C=S)CC1 | CC1=[N+]2SC=C([S-])C2CC1 | 17.6 ± 0.7
C=C=NC(=C)/N=C(/F)N=O | C=C=[N+]=C1CN([O-])C(F)=N1 | -21.3 ± 2.1
C#CN(Cl)C(=C)CCCl | ClCCC1=[N+](Cl)[C-]=CC1 | 8.2 ± 0.6